Calculated reactions, lowest barriers found (electronic energies, gas phase; products apart; closed-shell steps only)

From CC(=O)ONCc1ccc(C#N)cc1
→ CC(=O)O.N#Cc1ccc(C=N)cc1: Ea = 186 ± 4 kJ/mol, ΔE = -108 ± 4 kJ/mol  (loss of acetic acid)

* * *

From C[C@H](C#N)[C@@](O)(S)NN
→ C[C@H](C#N)[C@@](O)([S-])[NH2+]N: Ea = 120 ± 3 kJ/mol, ΔE = 52 ± 3 kJ/mol  ([1,3] hydrogen shift)
→ CC(C#N)C(=S)NN.O: Ea = 156 ± 3 kJ/mol, ΔE = -7 ± 3 kJ/mol  (loss of water)
→ CC(C#N)C(=O)S.NN: Ea = 164 ± 3 kJ/mol, ΔE = 50 ± 3 kJ/mol
→ CC=C=N.NNC(=O)S: Ea = 239 ± 3 kJ/mol, ΔE = 100 ± 3 kJ/mol

* * *

From C=N[C@H]1C(=C)[C@H]1F
→ F/C=C1/C=NCC1: Ea = 107 ± 9 kJ/mol, ΔE = -204 ± 2 kJ/mol  ([3,3] sigmatropic shift)
→ C=CC(F)[C]N=C: Ea = 262 ± 2 kJ/mol, ΔE = 5 ± 2 kJ/mol
→ C=N[C@]12C[C@H]1[C@H]2F: Ea = 297 ± 2 kJ/mol, ΔE = -17 ± 2 kJ/mol